Isomers by computed energy, kJ/mol (gas phase, electronic energies; best shapes found; from a machine-learned potential)

| isomer | energy |
|---|---|
| O=CC/N=C1/CN1 | 0 |
| C=C1N=CCON1 | 39 ± 2 |
| C=C([NH-])[N+](=C)C=O | 68 ± 9 |
| C=C1NOC2CN12 | 121 ± 2 |
| C=C1NOC2[CH-][NH+]12 | 328 ± 2 |
| C=C(N[O-])[N+]1=CC1 | 363 ± 9 |